Computed reactions and their energies (electronic energies, gas phase; products apart; closed-shell steps only; from a machine-learned potential, ±0.5 kcal/mol)

reaction, reaction energy (kcal/mol)
C=C=CSC(=C)OC>>C#CCCC(=S)OC  -17.0
C=C=CSC(=C)OC>>C=C=CSC(=O)CC  -31.1
C=C=CSC(=C)OC>>C#CC=S.C=COC  23.8
C=C=CSC(=C)OC>>C#CSC=C=C.CO  35.3
C=C=CSC(=C)OC>>C=C[C]SC(=C)OC  28.8
C#CC(C)=C=C=CC>>CC1=C=CC(C)C#C1  47.0
C#CC1=C(NC)C1>>C#CC(=C)[C]NC  2.8
C#CC1=C(NC)C1>>CNC1=CC#CC1  19.0
C#CC1=C(NC)C1>>C#CC(C)=C=NC  -23.6
C#CC1=C(NC)C1>>C=C=C1C=C1NC  6.0